Computed reactions, easiest found (gas phase, no zero-point energy; products apart; closed-shell steps only; machine-learned potential)

From C=CC(F)=C=C=O
- O=C=C1CC=C1F: activation energy 41.8 ± 0.5 kcal/mol, reaction energy 5.9 ± 0.5 kcal/mol
- C=CC#CC(=O)F: activation energy 49.2 ± 0.5 kcal/mol, reaction energy -7.9 ± 0.5 kcal/mol
- FC1=CCOC#C1: activation energy 66.6 ± 0.5 kcal/mol, reaction energy 61.9 ± 0.6 kcal/mol
- C=C=C=C=C=O.F: activation energy 69.9 ± 0.5 kcal/mol, reaction energy 34.2 ± 0.5 kcal/mol
- C#C.O=CC#CF: activation energy 91.5 ± 0.5 kcal/mol, reaction energy 69.0 ± 0.5 kcal/mol


From CC[C@@H](C)C(=O)[C@](C)(F)OC
- C=O.CCC(C)/C(O)=C(/C)F: activation energy 64.3 ± 0.8 kcal/mol, reaction energy 30.1 ± 0.8 kcal/mol
- CC/C(C)=C(\O)C(C)(F)OC: activation energy 74.4 ± 0.8 kcal/mol, reaction energy 9.5 ± 0.8 kcal/mol
- C=C(F)C(=O)C(C)CC.CO: activation energy 75.2 ± 0.8 kcal/mol, reaction energy 24.8 ± 0.8 kcal/mol
- CCC(C)C(=O)C(C)=O.CF: activation energy 82.0 ± 0.8 kcal/mol, reaction energy 11.0 ± 0.8 kcal/mol
- C.C/C=C/C(=O)C(C)(F)OC: activation energy 86.0 ± 2.2 kcal/mol, reaction energy 18.4 ± 0.8 kcal/mol
- CC/C(C)=C(/O)C(C)(F)OC: activation energy 88.5 ± 0.8 kcal/mol, reaction energy 8.4 ± 0.8 kcal/mol
- C=C(F)OC.CCC(C)C=O: activation energy 92.6 ± 0.8 kcal/mol, reaction energy 30.6 ± 0.8 kcal/mol


From CC(=N)C(=N)N(C)O
- CC(N)=C=N.CN=O: activation energy 61.5 ± 0.6 kcal/mol, reaction energy 48.3 ± 0.6 kcal/mol
- C=NC(=N)C(C)=N.O: activation energy 62.9 ± 0.6 kcal/mol, reaction energy -19.0 ± 0.6 kcal/mol


From CCC(F)(C#N)/C=C/Br
- C/C=C(C#N)\C=C\Br.F: activation energy 61.4 ± 0.7 kcal/mol, reaction energy 4.1 ± 0.6 kcal/mol
- C=C.N#C/C(F)=C/CBr: activation energy 61.9 ± 0.6 kcal/mol, reaction energy 27.0 ± 0.6 kcal/mol
- C/C=C(C#N)/C=C/Br.F: activation energy 64.1 ± 0.6 kcal/mol, reaction energy 2.6 ± 0.6 kcal/mol
- C=C.N=C=C(F)/C=C/Br: activation energy 73.6 ± 0.6 kcal/mol, reaction energy 55.9 ± 0.6 kcal/mol
- CCC(=C=CBr)C#N.F: activation energy 75.4 ± 0.6 kcal/mol, reaction energy 21.6 ± 0.6 kcal/mol


From C=CO/C=C(\F)OCNCC
- C=COCC(=O)F.C=NCC: activation energy 18.9 ± 0.8 kcal/mol, reaction energy -9.9 ± 0.8 kcal/mol
- C=CO/C=C(/O)F.C=NCC: activation energy 31.7 ± 0.8 kcal/mol, reaction energy 15.1 ± 0.8 kcal/mol
- C.C=CO/C=C(\F)OCN=C: activation energy 90.3 ± 2.1 kcal/mol, reaction energy 21.0 ± 0.8 kcal/mol


From O[C@@H]1N[C@@H]1Br
- Br.N=CC=O: activation energy 27.6 ± 0.4 kcal/mol, reaction energy -3.4 ± 0.4 kcal/mol
- BrC1C=N1.O: activation energy 59.2 ± 0.3 kcal/mol, reaction energy 22.2 ± 0.3 kcal/mol


From C=N[C@@H](N)O[C@](Br)(CC)CN
- Br.C=NC(N)O/C(=C\C)CN: activation energy 28.9 ± 0.8 kcal/mol, reaction energy 23.4 ± 0.8 kcal/mol
- C=N.CCC(Br)(CN)OC=N: activation energy 65.6 ± 0.8 kcal/mol, reaction energy 17.4 ± 0.8 kcal/mol
- C=NC=O.CCC(N)(Br)CN: activation energy 81.8 ± 0.8 kcal/mol, reaction energy 2.1 ± 0.8 kcal/mol
- CC[C@](Br)(CN)O[C@@H]1NN1C: activation energy 88.3 ± 0.8 kcal/mol, reaction energy 29.7 ± 0.8 kcal/mol
- NC[C@@]1(Br)CCCN[C@@H](N)O1: activation energy 90.8 ± 0.8 kcal/mol, reaction energy -15.5 ± 0.8 kcal/mol


From C=C(Cl)/C(O)=C(/CF)ON
- C=C(Cl)C(=O)C(=C)ON.F: activation energy 29.7 ± 0.7 kcal/mol, reaction energy 0.2 ± 0.7 kcal/mol
- NOC1(CF)CC(Cl)=C1O: activation energy 42.1 ± 0.7 kcal/mol, reaction energy -0.5 ± 0.7 kcal/mol
- C/C(Cl)=C(O)\C(=C\F)ON: activation energy 63.5 ± 0.7 kcal/mol, reaction energy -3.4 ± 0.7 kcal/mol